Loss of acetic acid, calculated (gas phase, electronic energies; products apart; closed-shell steps only; ±0.8 kcal/mol)

reaction energy in kcal/mol
CC(N)C(=O)NCCC(=O)O>>C=NC(=O)C(C)N.CC(=O)O  35
CC(=O)OC(N)C(=O)NCOC(F)(F)F>>CC(=O)O.N=CC(=O)NCOC(F)(F)F  14
CC(=O)OC(N)C(=O)NCC(F)F>>CC(=O)O.N=CC(=O)NCC(F)F  13
CC(=O)OCNC(=O)C(N)[SiH3]>>C=NC(=O)C(N)[SiH3].CC(=O)O  28
CNC(=O)C(N)OC(C)=O>>CC(=O)O.CNC(=O)C=N  14
CC(=O)OC(N)C(=O)NCB(O)O>>CC(=O)O.N=CC(=O)NCB(O)O  15
CC(=O)OCNC(=O)C(N)CN>>C=NC(=O)C(N)CN.CC(=O)O  31
CC(=O)OC(N)C(=O)NC[SiH3]>>CC(=O)O.N=CC(=O)NC[SiH3]  14